Calculated barriers (gas phase, no zero-point energy; relative to separate molecules; closed-shell steps only; from a machine-learned potential)

# C#CCC(=O)SC.C#N

| product | barrier (kJ/mol) |
|---|---|
| CSC(=O)C=C=CC=N | 135 ± 3 |
| C#C/C=C(\OC=N)SC | 165 ± 3 |
| C=NC=C=CC(=O)SC | 181 ± 3 |
| C=C=C/N=C\C(=O)SC | 235 ± 3 |

---

# CCO.CSC(=O)CP(C)C

| product | barrier (kJ/mol) |
|---|---|
| CCOC(=O)CP(C)C.CS | 158 ± 3 |
| CS[C@@](O)(CP(C)C)[C@H](C)O | 352 ± 3 |

---

# CCC(=O)[C@@H]1CN[C@@]1(C)[SiH3]

| product | barrier (kJ/mol) |
|---|---|
| C=NC(C)([SiH3])/C=C(\O)CC | 181 ± 3 |
| C=N.CCC(=O)/C=C(\C)[SiH3] | 262 ± 9 |
| CC[C@H]1O[SiH2][C@]2(C)NC[C@@H]12 | 353 ± 3 |
| C=C.C[C@@]1([SiH3])NC[C@H]1C=O | 378 ± 3 |

---

# C=CCCC(=O)SC.C=[N+](C)[O-]

| product | barrier (kJ/mol) |
|---|---|
| CSC(=O)CCC1CON(C)C1 | 67 ± 4 |
| C=CCCC(=O)ON(C)CSC | 93 ± 4 |

---

# CCCOC(C)(CO)NC

| product | barrier (kJ/mol) |
|---|---|
| C=C(CO)NC.CCCO | 197 ± 3 |
| C/N=C(\C)CO.CCCO | 211 ± 3 |
| [CH2-]C(CO)([NH2+]C)OCCC | 284 ± 3 |
| C=O.CCCOC(C)NC | 418 ± 3 |

---

# N#Cc1[nH]cc(O)c1CO

| product | barrier (kJ/mol) |
|---|---|
| N#CC1N=CC(O)=C1CO | 229 ± 3 |
| N#CC1=[NH+]C=C([O-])C1CO | 280 ± 3 |
| N#CC1=C(CO)C(=O)CN1 | 312 ± 3 |
| N=C1OCc2c(O)c[nH]c21 | 315 ± 3 |
| C=O.N#Cc1cc(O)c[nH]1 | 379 ± 3 |

---

# CCCOC1(C(=O)Cl)CC1

| product | barrier (kJ/mol) |
|---|---|
| CCCOC(=C=O)CCCl | 256 ± 9 |
| CCCOC1(Cl)CC1.[C-]#[O+] | 296 ± 3 |
| CCC=O.OC(Cl)=C1CC1 | 309 ± 3 |
| CCCO.O=C(Cl)C1=CC1 | 364 ± 3 |

---

# C#N.C=CCCC(=O)SC

| product | barrier (kJ/mol) |
|---|---|
| CSC(=O)C/C=C/CC=N | 153 ± 3 |
| C=CC/C=C(/OC=N)SC | 185 ± 3 |
| C=C(C=N)CCC(=O)SC | 287 ± 3 |

---

# C[C@@H]1CC(O)=C(F)[C@@H](N)O1

| product | barrier (kJ/mol) |
|---|---|
| CC(O)C/C(O)=C(/F)C=N | 253 ± 3 |
| CC1CC(=O)C(F)=CO1.N | 254 ± 4 |
| CC(=O)CC(O)/C(F)=C/N | 262 ± 3 |
| C=CC/C(O)=C(/F)C(N)O | 344 ± 3 |
| CC(C/C(O)=C/F)OC=N | 379 ± 3 |
| CC(C)OC(N)C(F)=C=O | 426 ± 3 |

---

# Cl[C@@H]1CS[C@@H]1Br.N=C1[SiH2]C1O

| product | barrier (kJ/mol) |
|---|---|
| [NH-]/C(=C\O)[SiH2][S+]1CC(Cl)C1Br | -5 ± 3 |

---

# C=CC(=C)OC.CSC(=O)CC(C)=O

| product | barrier (kJ/mol) |
|---|---|
| COC1=CCOC(CC(C)=O)(SC)C1 | 153 ± 4 |
| COC1=CCC(CC(C)=O)(SC)OC1 | 161 ± 4 |
| C=C=C(CC(O)(CC(C)=O)SC)OC | 172 ± 4 |

---

# CC(=O)OOCC#N

| product | barrier (kJ/mol) |
|---|---|
| CC(=O)O.N#CC=O | 146 ± 2 |
| C=C(O)OOCC#N | 318 ± 2 |
| CC(=O)OCOC#N | 348 ± 2 |